Computed reactions and their energies (electronic energies, gas phase; products apart; closed-shell steps only)

Reactant: O=C(CC1CO1)SCB(O)O
Product: O=C(CC1CO1)OB(O)CS
Reaction energy: 4.3 ± 0.8 kcal/mol

Reactant: O=C(CC1CO1)SCB(O)O
Product: O=C(/C=C/CO)SCB(O)O
Reaction energy: -11.6 ± 0.8 kcal/mol

Reactant: O=C(CC1CO1)SCB(O)O
Product: O=C(/C=C\CO)SCB(O)O
Reaction energy: -10.2 ± 0.8 kcal/mol

Reactant: O=C(CC1CO1)SCB(O)O
Product: O=CCCC(=O)SCB(O)O
Reaction energy: -17.4 ± 0.8 kcal/mol

Reactant: O=C(CC1CO1)SCB(O)O
Product: CC(=O)CC(=O)SCB(O)O
Reaction energy: -22.3 ± 0.8 kcal/mol

Reactant: O=C(CC1CO1)SCB(O)O
Product: O=C=CC1CO1.OB(O)CS
Reaction energy: 34.8 ± 0.8 kcal/mol

Reactant: O=C(CC1CO1)SCB(O)O
Product: OB(O)CS/C(O)=C/C1CO1
Reaction energy: 20.6 ± 0.8 kcal/mol

* * *

Reactant: CC#CCC(=O)SCNC(C)=O
Product: C=NC(C)=O.CC#CCC(O)=S
Reaction energy: 37.7 ± 0.8 kcal/mol

Reactant: CC#CCC(=O)SCNC(C)=O
Product: CC#C/C=C(/O)SCNC(C)=O
Reaction energy: 15.5 ± 0.8 kcal/mol

Reactant: CC#CCC(=O)SCNC(C)=O
Product: C=C(O)NCSC(=O)CC#CC
Reaction energy: 23.8 ± 0.8 kcal/mol

Reactant: CC#CCC(=O)SCNC(C)=O
Product: CC(=O)NCSC1C=C=C(C)O1
Reaction energy: 44.0 ± 0.8 kcal/mol

* * *

Reactant: NCCSC(=O)CCN
Product: NCCS.O=C1CCN1
Reaction energy: 20.9 ± 0.6 kcal/mol

Reactant: NCCSC(=O)CCN
Product: C=CN.NCCC(O)=S
Reaction energy: 24.5 ± 0.6 kcal/mol

Reactant: NCCSC(=O)CCN
Product: NCCSC1(O)CCN1
Reaction energy: 23.2 ± 0.6 kcal/mol

Reactant: NCCSC(=O)CCN
Product: NC/C=C(\O)SCCN
Reaction energy: 17.5 ± 0.6 kcal/mol

Reactant: NCCSC(=O)CCN
Product: C=N.CSC(=O)CCN
Reaction energy: 22.6 ± 0.6 kcal/mol

* * *

Reactant: C=C(C)CSC(=O)Cc1ccc(F)cc1
Product: C=C(C)COC(=S)Cc1ccc(F)cc1
Reaction energy: 13.9 ± 1.1 kcal/mol

Reactant: C=C(C)CSC(=O)Cc1ccc(F)cc1
Product: CC1(C)CS/C(=C/c2ccc(F)cc2)O1
Reaction energy: -0.5 ± 1.1 kcal/mol

* * *

Reactant: CSC(=O)CC(F)(F)F
Product: COC(=S)CC(F)(F)F
Reaction energy: 13.2 ± 0.6 kcal/mol

Reactant: CSC(=O)CC(F)(F)F
Product: CS/C(O)=C\C(F)(F)F
Reaction energy: 20.9 ± 0.6 kcal/mol

Reactant: CSC(=O)CC(F)(F)F
Product: CS.O=C=CC(F)(F)F
Reaction energy: 35.7 ± 0.6 kcal/mol

Reactant: CSC(=O)CC(F)(F)F
Product: CS/C(O)=C/C(F)(F)F
Reaction energy: 17.8 ± 0.6 kcal/mol

Reactant: CSC(=O)CC(F)(F)F
Product: CSC(=O)C=C(F)F.F
Reaction energy: 28.3 ± 0.6 kcal/mol

Reactant: CSC(=O)CC(F)(F)F
Product: C=C(F)F.CSC(=O)F
Reaction energy: 30.6 ± 0.6 kcal/mol

Reactant: CSC(=O)CC(F)(F)F
Product: CSCC(F)(F)F.[C-]#[O+]
Reaction energy: 11.8 ± 0.6 kcal/mol

Reactant: CSC(=O)CC(F)(F)F
Product: CSC(=O)C(F)(F)CF
Reaction energy: 17.3 ± 0.6 kcal/mol

* * *

Reactant: CC(C)CSC(=O)CN
Product: C=C(C)C.NCC(O)=S
Reaction energy: 26.2 ± 0.6 kcal/mol

Reactant: CC(C)CSC(=O)CN
Product: CC(C)CSC1(O)CN1
Reaction energy: 31.8 ± 0.6 kcal/mol

Reactant: CC(C)CSC(=O)CN
Product: CC(C)CS/C(O)=C\N
Reaction energy: 18.3 ± 0.6 kcal/mol

Reactant: CC(C)CSC(=O)CN
Product: CC(C)C[NH2+]CC(=O)[S-]
Reaction energy: 14.8 ± 0.6 kcal/mol

Reactant: CC(C)CSC(=O)CN
Product: CC(C)CS.O=C1CN1
Reaction energy: 49.3 ± 0.6 kcal/mol

Reactant: CC(C)CSC(=O)CN
Product: CC(C)CSCN.[C-]#[O+]
Reaction energy: 15.0 ± 0.6 kcal/mol

Reactant: CC(C)CSC(=O)CN
Product: C=S.CC(C)C(=O)CN
Reaction energy: 34.8 ± 0.6 kcal/mol

* * *

Reactant: CC(=O)SCC(F)F
Product: CC(=S)OCC(F)F
Reaction energy: 14.5 ± 0.6 kcal/mol

Reactant: CC(=O)SCC(F)F
Product: CC(=O)S/C=C\F.F
Reaction energy: 22.0 ± 0.6 kcal/mol

Reactant: CC(=O)SCC(F)F
Product: C=C=O.FC(F)CS
Reaction energy: 34.7 ± 0.6 kcal/mol

Reactant: CC(=O)SCC(F)F
Product: C=C(O)SCC(F)F
Reaction energy: 21.4 ± 0.6 kcal/mol

Reactant: CC(=O)SCC(F)F
Product: C=C(F)F.CC(O)=S
Reaction energy: 31.6 ± 0.6 kcal/mol

Reactant: CC(=O)SCC(F)F
Product: CC(=O)SC(C)(F)F
Reaction energy: 2.4 ± 0.6 kcal/mol

Reactant: CC(=O)SCC(F)F
Product: CC=O.FC(F)C=S
Reaction energy: 40.4 ± 0.6 kcal/mol

* * *

Reactant: C[Si](C)(C)CC(=O)SCCCO
Product: C=CCO.C[Si](C)(C)CC(O)=S
Reaction energy: 29.0 ± 0.8 kcal/mol

Reactant: C[Si](C)(C)CC(=O)SCCCO
Product: C[Si](C)(C)/C=C(\O)SCCCO
Reaction energy: 21.3 ± 0.8 kcal/mol

Reactant: C[Si](C)(C)CC(=O)SCCCO
Product: C[Si](C)(C)C=C=O.OCCCS
Reaction energy: 29.6 ± 0.8 kcal/mol

Reactant: C[Si](C)(C)CC(=O)SCCCO
Product: C[Si](C)(C)C[C@@]1(O)SCC[C@@H]1O
Reaction energy: 1.2 ± 0.8 kcal/mol

Reactant: C[Si](C)(C)CC(=O)SCCCO
Product: C=O.CCSC(=O)C[Si](C)(C)C
Reaction energy: 18.8 ± 0.8 kcal/mol

* * *

Reactant: O=C(CS)SCc1ccncc1
Product: O=C=CS.SCc1ccncc1
Reaction energy: 35.2 ± 0.8 kcal/mol

Reactant: O=C(CS)SCc1ccncc1
Product: [O-]/C(=C\S)SCC1=CC=[N+]=CC1
Reaction energy: 59.5 ± 2.2 kcal/mol

Reactant: O=C(CS)SCc1ccncc1
Product: C=S.O=CSCc1ccncc1
Reaction energy: 31.8 ± 0.8 kcal/mol

* * *

Reactant: CSC(=O)Cc1ccc(C(F)(F)F)cc1
Product: CSCc1ccc(C(F)(F)F)cc1.[C-]#[O+]
Reaction energy: 13.1 ± 1.1 kcal/mol

Reactant: CSC(=O)Cc1ccc(C(F)(F)F)cc1
Product: CSC1=C[C@@H]2C=CC(C(F)(F)F)=C[C@H]2O1
Reaction energy: 52.0 ± 1.1 kcal/mol

* * *

Reactant: CC(C)(C)CSC(=O)CCCl
Product: C=CC(=O)SCC(C)(C)C.Cl
Reaction energy: 18.3 ± 0.8 kcal/mol

Reactant: CC(C)(C)CSC(=O)CCCl
Product: CCC(C)(C)SC(=O)CCCl
Reaction energy: 3.0 ± 0.8 kcal/mol

Reactant: CC(C)(C)CSC(=O)CCCl
Product: CC(C)(CS)CC(=O)CCCl
Reaction energy: 8.0 ± 0.8 kcal/mol

Reactant: CC(C)(C)CSC(=O)CCCl
Product: CC(C)(C)CSCCCl.[C-]#[O+]
Reaction energy: 16.5 ± 0.8 kcal/mol

Reactant: CC(C)(C)CSC(=O)CCCl
Product: CC1(C)CSC(=O)C1.CCCl
Reaction energy: 4.5 ± 0.8 kcal/mol

* * *

Reactant: CC(=O)NCSC(=O)CS(C)=O
Product: CC(=O)NCS/C([O-])=C/[S+](C)O
Reaction energy: 13.2 ± 0.8 kcal/mol

Reactant: CC(=O)NCSC(=O)CS(C)=O
Product: [CH2-][S+](O)CC(=O)SCNC(C)=O
Reaction energy: 28.8 ± 0.9 kcal/mol

Reactant: CC(=O)NCSC(=O)CS(C)=O
Product: CC(=O)NCS.CS(=O)C=C=O
Reaction energy: 35.5 ± 0.8 kcal/mol

Reactant: CC(=O)NCSC(=O)CS(C)=O
Product: C=C(O)NCSC(=O)CS(C)=O
Reaction energy: 25.5 ± 0.8 kcal/mol

Reactant: CC(=O)NCSC(=O)CS(C)=O
Product: C.CS(=O)CC(=O)SCN=C=O
Reaction energy: 19.2 ± 0.8 kcal/mol